Calculated reactions, lowest barriers found (gas phase, no zero-point energy; products apart; closed-shell steps only)

# C=C1C=CN1
→ C=C=CC=N: barrier 128 ± 2 kJ/mol, ΔE = -35 ± 2 kJ/mol  (ring opening)
→ [CH-]1[NH+]=C2CC12: barrier 227 ± 2 kJ/mol, ΔE = +204 ± 2 kJ/mol  (ring closure (ring of 3))
→ CC1=CC=N1: barrier 293 ± 1 kJ/mol, ΔE = +92 ± 1 kJ/mol  ([1,5] hydrogen shift)

---

# ClC1OCC=C1Br
→ Brc1ccoc1.Cl: barrier 142 ± 2 kJ/mol, ΔE = +7 ± 2 kJ/mol  (loss of hydrogen chloride)
→ ClC1COC=C1Br: barrier 163 ± 2 kJ/mol, ΔE = +5 ± 2 kJ/mol  ([1,3] shift of a group)
→ C=CC(Cl)(Br)C=O: barrier 221 ± 2 kJ/mol, ΔE = +24 ± 2 kJ/mol
→ Cl[C@@]1(Br)[C@H]2CO[C@H]21: barrier 229 ± 2 kJ/mol, ΔE = +163 ± 2 kJ/mol

---

# CC[C@H](CCO)[C@@H](N)S
→ CC[C@H](CCO)[C@@H]([NH3+])[S-]: barrier 134 ± 3 kJ/mol, ΔE = +83 ± 3 kJ/mol  ([1,3] hydrogen shift)
→ CCC(C=N)CCO.S: barrier 185 ± 3 kJ/mol, ΔE = +64 ± 3 kJ/mol  (loss of hydrogen sulfide)
→ CC/C(=C/N)CCO.S: barrier 193 ± 3 kJ/mol, ΔE = +59 ± 3 kJ/mol  (loss of hydrogen sulfide)
→ C=C[C@@H](CC)[C@@H](N)S.O: barrier 291 ± 3 kJ/mol, ΔE = +44 ± 3 kJ/mol  (loss of water)
→ CCCCCO.NC=S: barrier 309 ± 3 kJ/mol, ΔE = +23 ± 3 kJ/mol
→ C=C(CC)C(N)S.CO: barrier 364 ± 3 kJ/mol, ΔE = +97 ± 3 kJ/mol  (loss of methanol)

---

# NNC(N)PO
→ NNC([NH3+])[P-]O: barrier 209 ± 2 kJ/mol, ΔE = +156 ± 2 kJ/mol  ([1,3] hydrogen shift)
→ N=CPO.NN: barrier 221 ± 2 kJ/mol, ΔE = +83 ± 2 kJ/mol
→ N/C=P\O.NN: barrier 222 ± 2 kJ/mol, ΔE = +60 ± 2 kJ/mol
→ N.N/N=C/PO: barrier 223 ± 2 kJ/mol, ΔE = +30 ± 2 kJ/mol  (loss of ammonia)
→ NNC([NH3+])P[O-]: barrier 236 ± 2 kJ/mol, ΔE = +134 ± 2 kJ/mol
→ N=CN.NPO: barrier 255 ± 2 kJ/mol, ΔE = -116 ± 2 kJ/mol
→ N.N=C(N)PO: barrier 278 ± 2 kJ/mol, ΔE = -93 ± 2 kJ/mol  (loss of ammonia)

---

# CC(=O)O[C@H](O)[C@@H]1[C@H](C)P1C
→ CC(=O)O.C[C@H]1[C@@H](C=O)P1C: barrier 88 ± 3 kJ/mol, ΔE = +46 ± 3 kJ/mol  (loss of acetic acid)
→ CC(=O)O.CC1/C(=C/O)P1C: barrier 224 ± 3 kJ/mol, ΔE = +110 ± 3 kJ/mol  (loss of acetic acid)
→ C=P[C@@H](C)C[C@@H](O)OC(C)=O: barrier 313 ± 9 kJ/mol, ΔE = +35 ± 3 kJ/mol

---

# CCC1(O[SiH3])COCN1
→ CCC1=NCOC1.O[SiH3]: barrier 169 ± 3 kJ/mol, ΔE = +39 ± 3 kJ/mol
→ C/C=C1\COCN1.O[SiH3]: barrier 187 ± 3 kJ/mol, ΔE = +85 ± 3 kJ/mol
→ C=NC(CC)(CO)O[SiH3]: barrier 279 ± 3 kJ/mol, ΔE = +40 ± 3 kJ/mol
→ CCC1(C)NCO[SiH2]O1: barrier 330 ± 3 kJ/mol, ΔE = -187 ± 3 kJ/mol
→ CCC1([SiH2]O)COCN1: barrier 370 ± 4 kJ/mol, ΔE = -32 ± 3 kJ/mol
→ CC/C(=N/COC)O[SiH3]: barrier 399 ± 3 kJ/mol, ΔE = +44 ± 3 kJ/mol